Easiest reactions found, calculated (electronic energies, gas phase; products apart; from a machine-learned potential)

# O=C(CCl)C12O[S+]1[C-]2F

| product | reaction energy (kJ/mol) | barrier (kJ/mol) |
|---|---|---|
| O=C(CCl)C(=O)C(F)=S | -131 ± 3 | 105 ± 9 |
| O=C(CCl)C1=C(F)S1=O | 53 ± 3 | 242 ± 9 |
| O/C(=C/Cl)C12O[S+]1[C-]2F | 42 ± 3 | 270 ± 3 |
| O=C=C(OCCl)C(F)=S | -78 ± 3 | 279 ± 3 |

---

# CC(C)O[C@H]1CN=N[C@@H](S)O1

| product | reaction energy (kJ/mol) | barrier (kJ/mol) |
|---|---|---|
| CC(C)O[C@H]1CN=[NH+][C@@H]([S-])O1 | 84 ± 3 | 121 ± 3 |
| CC(C)OC1C=NN=CO1.S | 19 ± 3 | 169 ± 3 |
| C=CC.O[C@H]1CN=N[C@@H](S)O1 | 83 ± 3 | 290 ± 3 |
| CC(C)OC1CN=NSCO1 | 21 ± 3 | 296 ± 9 |
| CC(C)OC(S)/N=N\CC=O | 57 ± 3 | 303 ± 3 |